Calculated reactions, lowest barriers found (gas phase, electronic energies; reactants and products apart; closed-shell steps only)

CC(C)N(O)C(C)O

| product | reaction energy (kJ/mol) | barrier (kJ/mol) |
|---|---|---|
| CC(C)NO.CC=O | 59 ± 2 | 181 ± 2 |
| C/C(O)=N\C(C)C.O | -148 ± 2 | 251 ± 2 |
| C=CO.CC(C)NO | 97 ± 2 | 297 ± 2 |

* * *

C=C(CN=N)C(=O)CCC

| product | reaction energy (kJ/mol) | barrier (kJ/mol) |
|---|---|---|
| C=C(C)C(=O)CCC.N#N | -237 ± 3 | 51 ± 3 |
| C=CC.CC(=C=O)CN=N | 126 ± 3 | 298 ± 3 |
| C=CCN=N.CCC=C=O | 133 ± 3 | 430 ± 3 |

* * *

CC1NO1.CONC1CC1

| product | reaction energy (kJ/mol) | barrier (kJ/mol) |
|---|---|---|
| CON(NC(C)O)C1CC1 | -202 ± 3 | 170 ± 9 |

* * *

F[C@H]1N[C@@]1(F)CBr

| product | reaction energy (kJ/mol) | barrier (kJ/mol) |
|---|---|---|
| F.FC1(CBr)C=N1 | 79 ± 2 | 258 ± 2 |
| F[C@H]1NC[C@@]1(F)Br | -10 ± 2 | 265 ± 2 |
| F.FC1N/C1=C\Br | 111 ± 2 | 266 ± 2 |

* * *

C[C@H]1N[C@@H]1Cl

| product | reaction energy (kJ/mol) | barrier (kJ/mol) |
|---|---|---|
| C/C=[NH+]/[CH-]Cl | 102 ± 1 | 178 ± 1 |
| CC1C=N1.Cl | 108 ± 2 | 206 ± 1 |

* * *

CN(C)Cc1cccc(Br)c1

| product | reaction energy (kJ/mol) | barrier (kJ/mol) |
|---|---|---|
| CN1CC2=CCC=C(Br)C2C1 | 71 ± 3 | 373 ± 4 |
| CN(C)CC1=C=CC=C(Br)C1 | 313 ± 3 | 477 ± 3 |

* * *

CC(=O)C1(CO)C=CC(=[NH2+])C=C1

| product | reaction energy (kJ/mol) | barrier (kJ/mol) |
|---|---|---|
| C[C@H]1O[C@H]2C=C(N)C=C[C@@]12C=[OH+] | 221 ± 4 | 315 ± 4 |

* * *

B[C@H](/C=N/[C@H](C)O)CNC

| product | reaction energy (kJ/mol) | barrier (kJ/mol) |
|---|---|---|
| [BH2-]=C(/C=N/C(C)O)C[NH2+]C | 79 ± 3 | 161 ± 3 |
| B/C(=C\NC(C)O)CNC | -38 ± 3 | 173 ± 3 |
| C=C/N=C/C([BH2-][OH2+])CNC | -36 ± 3 | 312 ± 3 |